Lowest calculated barriers found (gas phase, electronic energies; products apart; from a machine-learned potential, ±2 kJ/mol)

product, barrier, reaction energy (kJ/mol)

Reactions of CCSC#CC(C)Cl
C=C.CC(Cl)C=C=S	173	55  (loss of ethylene)
CC=C=C(Cl)SCC	189	4  ([1,3] shift of a group)
C/C=C(/Cl)[C]SCC	191	104  ([1,2] shift of a group)
C=CC#CSCC.Cl	210	66  (loss of hydrogen chloride)
CCSC#CCCCl	305	-3